[1,3] hydrogen shift, calculated (gas phase, electronic energies; closed-shell steps only)

barrier, reaction energy in kcal/mol
CNC1=CC(=S)[C@@H](C)[C@@H]1C | CNC1=CC(S)=C(C)C1C | 65 ± 1 | 13 ± 1
C=C(CF)NC=O | C/C(CF)=N/C=O | 71 ± 1 | 6 ± 1
CC1OC/C1=C(/O)Br | C[C@@H]1OC[C@@H]1C(=O)Br | 58 ± 1 | -21 ± 1
CCOC(=S)C1CSN1 | CCO/C(S)=C1/CSN1 | 63 ± 1 | 15 ± 1
C/C(=N/S)SCS | C=C(NS)SCS | 65 ± 1 | 11 ± 1
C=C(S)NC(N)=C=O | C=C([SH2+])[N-]C(N)=C=O | 65 ± 1 | 59 ± 1
CNCC(=N)C(C)NC | CN/C=C(/N)C(C)NC | 69 ± 1 | 1 ± 1
CC(=S)C(F)(F)OC[SiH3] | C=C(S)C(F)(F)OC[SiH3] | 62 ± 1 | 3 ± 1
C=C(C(O)=S)C1(C)CP1 | C=C(C(=O)S)C1(C)CP1 | 28 ± 1 | -2 ± 1
N=CCC#CCCl | N/C=C\C#CCCl | 64 ± 1 | -6 ± 1
C[C@@H]1NCC[C@@H](N)C1=O | CC1=C(O)C(N)CCN1 | 75 ± 1 | 3 ± 1
CNC1(C)CC=C(N)C1 | CNC1(C)CCC(=N)C1 | 72 ± 1 | -3 ± 1
CNC(=C=C(C)C)CN | C/N=C(/C=C(C)C)CN | 72 ± 1 | -12 ± 1
CO[C@@H](C)[C@@H](C)N=S | COC(C)/C(C)=N/S | 56 ± 2 | -21 ± 2
NCCC(N)/C=C/S | NCCC(N)CC=S | 58 ± 1 | -1 ± 1